Loss of hydrogen fluoride, calculated (electronic energies, gas phase; products apart; closed-shell steps only; from a machine-learned potential, ±3 kJ/mol)

(reaction energy, barrier; kJ/mol)
NC(F)(F)NCNS | F.N/C(F)=N/CNS | 57 | 171
FC(F)(Cl)N1CC1 | F.F/C(Cl)=[N+]1/[CH-]C1 | 310 | 280
CO/C=C/C(=O)OCCF | C=COC(=O)/C=C/OC.F | 63 | 290
C[C@@H]1CC=N[C@@](C)(F)C1 | CC1=NC=CC(C)C1.F | 58 | 215
CC(F)NC#CCl | C=CNC#CCl.F | 74 | 220
C=CCC(O)(F)SC=C | C=CCC(=O)SC=C.F | 0 | 159